Isomers, calculated energies in kcal/mol (electronic energies, gas phase; best shapes found)

C#CC(Br)(C=C=O)CC  0.0
C=C1C(=C=O)C1(Br)CC  6.2 ± 0.7
C#CC(Br)(C#CO)CC  32.3 ± 0.7

---

C=NC(C)(S)/C(Br)=N/C  0.0
CNC1(Br)CN=C1SC  1.8 ± 0.6
C=N/C(SC)=C(\Br)NC  4.5 ± 0.6
C=NC(SC)/C(Br)=[NH+]/[CH2-]  34.8 ± 0.6
C=[S+]/C([N-]C)=C(/Br)NC  50.6 ± 2.1